Calculated barriers (gas phase, no zero-point energy; relative to separate molecules; from a machine-learned potential)

product, barrier (kcal/mol)

**Br.O=C1C=CC(=O)C([N+](=O)[O-])=C1**
O=C1C=CC(=O)C(N(O)OBr)=C1	26.1 ± 2.2
O=C1C=CC(=O)C(Br)=C1.O=NO	33.8 ± 0.9
O=C1C=C([N+](=O)[O-])C(=O)C(Br)C1	42.7 ± 0.9
O=C1C=CC(=O)C(Br)([N+](=O)[O-])C1	45.5 ± 2.2


**Br.O=C1C=CC(=O)C(C(F)F)=C1**
O=C1C=CC(O)(Br)C(C(F)F)=C1	20.3 ± 0.8
O=C1C=CC(=O)C(Br)(C(F)F)C1	42.2 ± 0.9
O=C1C=C(C(F)F)C(=O)C(Br)C1	42.4 ± 0.9
O=C1C=CC(=O)[C@@H](C(F)F)[C@@H]1Br	42.5 ± 0.9
O=C1CC(Br)C(=O)C=C1C(F)F	44.6 ± 0.9